Lowest calculated barriers found (gas phase, no zero-point energy; reactants and products apart; closed-shell steps only; from a machine-learned potential)

**CC(=O)NN1C=CNC=C1**
* CC(=N)OC1C=NC=CN1, ΔE = -21.4 ± 0.7 kcal/mol; activation energy 17.8 ± 0.7 kcal/mol
* CC1=NN2C=CNC(C2)O1, ΔE = -2.3 ± 0.7 kcal/mol; activation energy 61.9 ± 0.7 kcal/mol
**NCC(N)(F)CN**
* F.N=C(CN)CN, ΔE = 17.7 ± 0.5 kcal/mol; activation energy 35.8 ± 0.5 kcal/mol
* F.N/C=C(\N)CN, ΔE = 19.1 ± 0.5 kcal/mol; activation energy 36.8 ± 0.5 kcal/mol
* F.N/C=C(/N)CN, ΔE = 21.7 ± 0.5 kcal/mol; activation energy 76.4 ± 0.5 kcal/mol
* CN.N=C(F)CN, ΔE = 22.5 ± 0.5 kcal/mol; activation energy 111.0 ± 0.5 kcal/mol
* C=N.NCC(N)F, ΔE = 26.6 ± 0.5 kcal/mol; activation energy 112.0 ± 0.6 kcal/mol
**C[C@@H]1NCOC[C@H]1Cl**
* CC1C=COCN1.Cl, ΔE = 17.1 ± 0.6 kcal/mol; activation energy 61.9 ± 0.6 kcal/mol
* C[C@H]1C[C@H](Cl)OCN1, ΔE = -2.5 ± 0.6 kcal/mol; activation energy 62.6 ± 0.6 kcal/mol
* CC1=CCOCN1.Cl, ΔE = 16.4 ± 0.6 kcal/mol; activation energy 63.4 ± 0.6 kcal/mol
* C=N[C@@H](C)[C@H](Cl)CO, ΔE = 13.4 ± 0.6 kcal/mol; activation energy 64.8 ± 0.6 kcal/mol
* C=CC(Cl)COCN, ΔE = 21.4 ± 0.6 kcal/mol; activation energy 81.0 ± 0.6 kcal/mol
* C[C@H](NC=O)[C@@H](C)Cl, ΔE = -16.2 ± 0.6 kcal/mol; activation energy 92.6 ± 2.1 kcal/mol
**CC1COC(C)(C)N1C**
* C=C(C)N(C)C(C)CO, ΔE = 13.2 ± 0.6 kcal/mol; activation energy 52.3 ± 0.7 kcal/mol
* C=CCOC(C)(C)NC, ΔE = 18.1 ± 0.6 kcal/mol; activation energy 68.5 ± 0.6 kcal/mol
* C=C(C)N(C)C(C)(C)O, ΔE = 9.1 ± 0.7 kcal/mol; activation energy 86.2 ± 0.6 kcal/mol
* CC(C)N(C)C(C)C=O, ΔE = 9.0 ± 0.6 kcal/mol; activation energy 93.7 ± 2.1 kcal/mol
**C=COC1(O)CN=NC1=O**
* CC=O.O=C1CN=NC1=O, ΔE = 7.5 ± 0.7 kcal/mol; activation energy 33.5 ± 0.7 kcal/mol
* O=CCOC1=C(O)CN=N1, ΔE = 4.4 ± 0.7 kcal/mol; activation energy 40.3 ± 0.8 kcal/mol
* CC=O.O=C1N=NC=C1O, ΔE = 9.3 ± 0.7 kcal/mol; activation energy 43.5 ± 0.7 kcal/mol
* O=CCN1CC(=O)C(O)=N1, ΔE = -19.3 ± 0.7 kcal/mol; activation energy 44.2 ± 0.7 kcal/mol
* O=C1N2CCOC1(O)C=N2, ΔE = -5.2 ± 0.7 kcal/mol; activation energy 50.7 ± 0.7 kcal/mol
* C=COC(=O)CNN=C=O, ΔE = -14.7 ± 0.7 kcal/mol; activation energy 54.8 ± 0.7 kcal/mol
* C=CO.O=C1N=NC=C1O, ΔE = 18.5 ± 0.7 kcal/mol; activation energy 61.6 ± 0.8 kcal/mol
**CCCC(C)=O.O=C1NCOS1**
* CCCC(C)(O)OC1=NCOS1, ΔE = -1.5 ± 0.8 kcal/mol; activation energy 14.2 ± 0.8 kcal/mol
**B/C(C)=C\CC.C=CC12C=C1C2**
* CC/C=C(/C)B[C@@H](C)[C@@]12C=C1C2, ΔE = -30.5 ± 0.8 kcal/mol; activation energy 0.1 ± 0.8 kcal/mol
**O=C1NCC12COC2**
* C=C1COC1.N=C=O, ΔE = 10.9 ± 0.6 kcal/mol; activation energy 54.1 ± 0.6 kcal/mol
* C=C1CNC1=O.C=O, ΔE = 10.4 ± 0.6 kcal/mol; activation energy 62.4 ± 2.1 kcal/mol
* OC1=NCC12COC2, ΔE = 16.0 ± 0.6 kcal/mol; activation energy 64.3 ± 0.6 kcal/mol
* O=C=NCC1COC1, ΔE = -8.2 ± 0.6 kcal/mol; activation energy 96.6 ± 0.6 kcal/mol
**O=CCN1CO1**
* C=NCOC=O, ΔE = -55.1 ± 0.4 kcal/mol; activation energy 32.2 ± 0.5 kcal/mol
* C=NCO.[C-]#[O+], ΔE = -43.2 ± 0.4 kcal/mol; activation energy 33.1 ± 0.5 kcal/mol
* O=C/C=N/CO, ΔE = -47.2 ± 0.4 kcal/mol; activation energy 44.4 ± 0.4 kcal/mol
* O=C/C=N\CO, ΔE = -41.0 ± 0.4 kcal/mol; activation energy 47.2 ± 0.4 kcal/mol
* O/C=C/N1CO1, ΔE = 6.4 ± 0.4 kcal/mol; activation energy 68.3 ± 0.4 kcal/mol
**O=N[C@@]1(F)O[C@@H]2NO[C@@H]21**
* C1=CON1.O=NC(=O)F, ΔE = 9.0 ± 0.6 kcal/mol; activation energy 29.7 ± 0.6 kcal/mol
* O=N[C@]([O-])(F)[C@@H]1C=[NH+]O1, ΔE = 20.4 ± 0.7 kcal/mol; activation energy 29.9 ± 0.6 kcal/mol
* N=COC(F)(C=O)N=O, ΔE = -58.3 ± 0.6 kcal/mol; activation energy 33.8 ± 2.1 kcal/mol
**C=C(C)C1(C)NCCN1C**
* CN1CCNC1(C)C1CC1, ΔE = 6.0 ± 0.7 kcal/mol; activation energy 81.5 ± 2.1 kcal/mol
**C[C@@]1(O)C[C@@H]1N=C(N)N**
* CC(C)(O)/C=N/C(=N)N, ΔE = -10.0 ± 0.6 kcal/mol; activation energy 37.4 ± 0.6 kcal/mol
* CC1(O)C=NC(N)(N)C1, ΔE = -11.4 ± 0.6 kcal/mol; activation energy 61.0 ± 2.1 kcal/mol
* C=C(O)C/C=N/C(N)N, ΔE = 7.1 ± 0.6 kcal/mol; activation energy 69.0 ± 0.7 kcal/mol
* CC1=CC1N=C(N)N.O, ΔE = 37.2 ± 0.6 kcal/mol; activation energy 74.1 ± 0.7 kcal/mol